Calculated start, saddle point and product (gas phase, no zero-point energy; ±2 kJ/mol)

C=C=C/C(C)=N\CN=C → C=C/C=C(C)\N=C\N=C ([1,5] hydrogen shift)

Start (Å)
C -1.249 -2.940 0.266
C -0.175 -2.205 0.169
C 0.909 -1.477 0.041
C 0.955 -0.076 -0.456
C 2.179 0.245 -1.266
N 0.093 0.842 -0.259
C -1.078 0.601 0.549
N -1.660 1.791 1.148
C -1.114 2.916 0.941
H -1.816 -2.979 1.185
H -1.598 -3.522 -0.577
H 1.866 -1.944 0.244
H 3.077 0.096 -0.664
H 2.135 1.277 -1.601
H 2.252 -0.419 -2.127
H -1.859 0.148 -0.066
H -0.879 -0.094 1.369
H -0.227 3.043 0.323
H -1.563 3.789 1.401

Saddle point (Å), 100 kJ/mol above the start
C -1.142 -2.664 0.854
C -0.362 -1.666 0.454
C 0.710 -1.307 -0.324
C 0.850 -0.000 -0.858
C 2.083 0.344 -1.642
N 0.051 0.981 -0.508
C -1.129 0.665 0.104
N -1.734 1.628 0.979
C -0.946 2.463 1.526
H -1.769 -2.574 1.729
H -1.199 -3.577 0.278
H 1.603 -1.920 -0.291
H 2.955 0.368 -0.986
H 1.968 1.321 -2.101
H 2.270 -0.398 -2.417
H -1.873 0.176 -0.520
H -0.852 -0.417 0.806
H 0.129 2.472 1.342
H -1.367 3.202 2.197

Product (Å), -83 kJ/mol from the start
C -0.938 -3.200 0.843
C -0.555 -1.921 0.718
C 0.431 -1.477 -0.250
C 0.834 -0.208 -0.450
C 1.932 0.166 -1.394
N 0.331 0.890 0.278
C -0.898 1.181 0.143
N -1.508 2.199 0.890
C -0.900 3.313 0.947
H -1.661 -3.498 1.587
H -0.533 -3.971 0.201
H 0.925 -2.248 -0.830
H 2.730 0.671 -0.853
H 1.565 0.859 -2.153
H 2.336 -0.714 -1.889
H -1.575 0.631 -0.511
H -0.983 -1.178 1.379
H 0.028 3.495 0.407
H -1.316 4.105 1.557

Bond lengths, start to saddle to product (Å; atoms in order): C7-H17 1.09, 1.32, 2.66; C2-H17 2.53, 1.39, 1.08


CC(=O)C=[NH2+] → CC(=[OH+])C=N ([1,4] hydrogen shift)

Start (Å)
C 0.036 -0.881 -0.130
N -0.749 -1.448 -0.955
C -0.128 0.647 -0.016
C 0.760 1.365 0.929
O -0.983 1.112 -0.725
H 0.752 -1.470 0.429
H -0.749 -2.446 -1.128
H -1.404 -0.839 -1.456
H 1.801 1.201 0.648
H 0.628 0.963 1.935
H 0.533 2.426 0.918

Saddle point (Å), 64 kJ/mol above the start
C -0.075 -0.843 -0.677
N -0.909 -0.711 -1.616
C -0.118 0.451 0.148
C 0.700 0.709 1.332
O -0.941 1.234 -0.335
H 0.565 -1.689 -0.462
H -1.060 -1.444 -2.299
H -1.296 0.556 -1.231
H 0.499 -0.071 2.070
H 1.753 0.611 1.056
H 0.499 1.692 1.744

Product (Å), 53 kJ/mol from the start
C -0.089 -0.838 -0.691
N -0.897 -0.805 -1.664
C -0.134 0.429 0.113
C 0.685 0.679 1.293
O -0.947 1.290 -0.301
H 0.585 -1.638 -0.405
H -0.916 -1.636 -2.250
H -1.389 0.897 -1.113
H 0.483 -0.110 2.023
H 1.736 0.567 1.010
H 0.497 1.658 1.717

Changing bonds at start, saddle and product (Å; atoms numbered as listed): N2-H8 1.02, 1.38, 1.86; O5-H8 2.13, 1.18, 1.00